Easiest reactions found, calculated (gas phase, electronic energies; products apart; ±0.6 kcal/mol)

# CC1=NC(O)CC=C1
1. C=C/C=C(C)\N=C\O; barrier 39.2 kcal/mol   ΔE = 12.0 kcal/mol
2. CC1=CCCC(O)=N1; barrier 41.1 kcal/mol   ΔE = -10.7 kcal/mol
3. CC(=N)/C=C\CC=O; barrier 43.8 kcal/mol   ΔE = 12.9 kcal/mol
4. C=C/C=C(C)\N=C/O; barrier 46.1 kcal/mol   ΔE = 12.2 kcal/mol
5. CC1=CC=CC(O)N1; barrier 52.7 kcal/mol   ΔE = -3.0 kcal/mol
6. Cc1ccccn1.O; barrier 53.7 kcal/mol   ΔE = -13.7 kcal/mol
7. CC1=CC(O)CC=N1; barrier 55.6 kcal/mol   ΔE = 5.6 kcal/mol
8. C[C@]12C[C@H]1CC(O)=N2; barrier 66.3 kcal/mol   ΔE = 2.0 kcal/mol
9. C=C1C=CCC(O)N1; barrier 67.4 kcal/mol   ΔE = 3.3 kcal/mol